Easiest reactions found, calculated (gas phase, electronic energies; products apart; closed-shell steps only)

FC(F)CO[SiH2]c1ccco1
- FCCO[SiH](F)c1ccco1: energy change -206 ± 3 kJ/mol, activation energy 307 ± 3 kJ/mol
- FC(F)CO/[SiH]=C1/C=CCO1: energy change +172 ± 3 kJ/mol, activation energy 309 ± 3 kJ/mol
- FC(F)C[O+]=[SiH-].c1ccoc1: energy change +190 ± 3 kJ/mol, activation energy 314 ± 3 kJ/mol
- C=C(F)F.O[SiH2]c1ccco1: energy change +68 ± 3 kJ/mol, activation energy 361 ± 3 kJ/mol
- FC1(F)CO[SiH2][C@@H]2C=C[C@@H]1O2: energy change +195 ± 3 kJ/mol, activation energy 361 ± 3 kJ/mol
- O=CC=C=C[SiH2]OCC(F)F: energy change +107 ± 3 kJ/mol, activation energy 364 ± 3 kJ/mol


C=C(C)CO[SiH2]S(C)(=O)=O
- C=C(C)CO[SiH]=S(C)(=O)O: energy change +148 ± 3 kJ/mol, activation energy 202 ± 3 kJ/mol
- C[C@@H]1CO[Si@H](S(C)(=O)=O)C1: energy change -103 ± 3 kJ/mol, activation energy 225 ± 3 kJ/mol
- C=C(C)CO[SiH2]S(=C)(=O)O: energy change +187 ± 3 kJ/mol, activation energy 249 ± 3 kJ/mol
- CC1(C)CO[SiH]=S(C)(=O)O1: energy change +84 ± 3 kJ/mol, activation energy 263 ± 3 kJ/mol
- C=S1(=O)OCC(C)CO[SiH2]1: energy change +146 ± 3 kJ/mol, activation energy 294 ± 3 kJ/mol


C=C(C)[SiH2]OCc1ccc(Cl)cc1
- C[C@@]12C[C@H]3C=C(Cl)[C@@H]1C=C3CO[SiH2]2: energy change +100 ± 4 kJ/mol, activation energy 211 ± 4 kJ/mol
- CC1(C)[SiH2]OC=C2C=CC(Cl)=CC21: energy change +27 ± 4 kJ/mol, activation energy 214 ± 4 kJ/mol
- C=C(C)[Si@@H]1OCC2=CCC(Cl)=C[C@H]21: energy change +32 ± 4 kJ/mol, activation energy 265 ± 4 kJ/mol


[SiH3]OCC1CO1
- CC1CO[SiH2]O1: energy change -261 ± 2 kJ/mol, activation energy 240 ± 2 kJ/mol
- CC(=O)CO[SiH3]: energy change -116 ± 2 kJ/mol, activation energy 265 ± 9 kJ/mol
- OC/C=C/O[SiH3]: energy change -53 ± 2 kJ/mol, activation energy 271 ± 2 kJ/mol
- OC/C=C\O[SiH3]: energy change -49 ± 2 kJ/mol, activation energy 280 ± 2 kJ/mol
- C1O[SiH2][C@@H]2O[C@H]12.[H][H]: energy change +56 ± 2 kJ/mol, activation energy 306 ± 2 kJ/mol
- [SiH3]OC1COC1: energy change 0 ± 2 kJ/mol, activation energy 339 ± 2 kJ/mol
- [CH2-]/[O+]=C/CO[SiH3]: energy change +200 ± 2 kJ/mol, activation energy 341 ± 2 kJ/mol
- C=C1CO1.O[SiH3]: energy change +87 ± 2 kJ/mol, activation energy 353 ± 2 kJ/mol